Calculated relative energies of isomers, kcal/mol (gas phase, no zero-point energy; best shapes found; machine-learned potential, ±0.7 kcal/mol)

CC1=N[C@]2(C)CO[C@]2(O)C1  0.0
C=C=NC(C)COC(C)=O  7.4
C=C=NC(C)(CO)C(C)=O  18.1
C=C/N=C(\C)COC(=C)O  26.8
C=C=N[C@]1(C)CO[C@@]1(C)O  30.2

---

CC(=O)C1=CCN(S)OC1  0.0
C=CC(CSN=O)C(C)=O  0.5
C=CC(CON=S)C(C)=O  12.8
C=CC1=C(C)OSNOC1  22.8

---

CON([O-])/N=C/N=[NH2+]  0.0
CON([O-])/N=C\N=[NH2+]  4.2
CON1ON1/C=N/N  51.8

---

C=CC/C=C/CN=C=O  0.0
N#COC1C=CCCC1  0.1
C[C@H]1C=C[C@H](OC#N)C1  2.9
C[C@H]1CC=C[C@H]1OC#N  3.3
C=CCC(C=C)OC#N  23.6

---

Nc1ccc(/C=C/CN=C=O)cc1  0.0
C=CC(OC#N)c1ccc(N)cc1  27.0
C=CC(OC#N)C1=CCC(=N)C=C1  54.8

---

CC(=O)C(O)(S)CC=S  0.0
CC(=O)C(=S)CC(O)S  0.7
C[C@@]1(O)S[C@H]2C[C@]1(S)O2  9.8
CC(=O)[C@]1(S)C[C@H](S)O1  12.8
C[C@]1(O)S[C@]12C[C@H](S)O2  17.5